Easiest reactions found, calculated (gas phase, no zero-point energy; reactants and products apart; from a machine-learned potential, ±0.6 kcal/mol)

Start: CC(=O)O.CS(=O)CN

| product | barrier (kcal/mol) | reaction energy (kcal/mol) |
|---|---|---|
| CS(=O)CNC(C)(O)O | 43.0 | -1.1 |
| [CH2-][S+](CN)OC(C)(O)O | 44.6 | 29.7 |
| CC(=O)NCS(C)=O.O | 46.3 | -4.7 |
| C[S+]([CH-]N)OC(C)(O)O | 48.6 | 29.8 |
| C.CS(=O)CNC(=O)O | 81.5 | -10.9 |
| CC(=O)C(N)S(C)=O.O | 82.7 | 8.0 |

* * *

Start: CC(=O)O.NCN

| product | barrier (kcal/mol) | reaction energy (kcal/mol) |
|---|---|---|
| CC(=O)NCN.O | 37.1 | -5.2 |
| CC(O)(O)NCN | 37.2 | 0.5 |
| C.NCNC(=O)O | 73.3 | -12.6 |

* * *

Start: CC(=O)O.NCCO

| product | barrier (kcal/mol) | reaction energy (kcal/mol) |
|---|---|---|
| CC(O)(O)NCCO | 39.1 | 2.6 |
| CC(O)(O)OCCN | 39.2 | -1.0 |
| CC(=O)NCCO.O | 42.3 | -4.9 |
| CC(=O)C(N)CO.O | 79.7 | 6.7 |
| CC(O)(O)C(N)CO | 82.8 | -0.8 |